Computed activation energies (gas phase, electronic energies; closed-shell steps only; machine-learned potential)

C=C(C)C/N=C(/CCO)OC

| product | barrier (kcal/mol) | kind |
|---|---|---|
| C=C(C)CNC(=C)OC.C=O | 38.2 ± 0.8 | loss of formaldehyde |
| C=C(C)CN/C(=C/CO)OC | 65.8 ± 0.8 | [1,3] hydrogen shift |
| C.C=C(C)/C=N/C(=O)CCO | 67.5 ± 0.8 | loss of methane |
| C=C=C.C=NC(CCO)OC | 79.0 ± 0.8 |  |
| C=C(C)C/N=C/CCO.C=O | 83.8 ± 0.8 | loss of formaldehyde |
| C=C(C)C/N=C(/C)OC.C=O | 97.2 ± 0.8 | loss of formaldehyde |

* * *

CO/C(CC(C)C)=N/CS

| product | barrier (kcal/mol) | kind |
|---|---|---|
| CO/C(CC(C)C)=[NH+]/C[S-] | 33.0 ± 0.7 | [1,3] hydrogen shift |
| C=C(NCS)OC.C=CC | 71.2 ± 0.7 | loss of propene |
| COC(CC(C)C)/N=C\S | 75.3 ± 2.1 |  |
| C=C(/N=C/S)OC.CCC | 83.5 ± 0.7 |  |

* * *

COC/N=C(/C[Si](C)(C)C)OC

| product | barrier (kcal/mol) | kind |
|---|---|---|
| COCN/C(=C\[Si](C)(C)C)OC | 62.3 ± 0.8 | [1,3] hydrogen shift |
| COCN/C(=C/[Si](C)(C)C)OC | 64.8 ± 0.8 | [1,3] hydrogen shift |
| C.CO/C=N\C(=O)C[Si](C)(C)C | 69.2 ± 0.8 | loss of methane |
| C/N=C(/C[Si](C)(C)C)OC.C=O | 79.7 ± 0.8 | loss of formaldehyde |
| C=[Si](C)C.COC/N=C(/C)OC | 91.5 ± 0.9 |  |